Reactions found by calculation (gas phase, no zero-point energy; relative to separate molecules; ±0.03 eV)

C1=CC1[C:2]#[CH:1].FCCC(=[O:3])[OH:4] → FCCC([O:3][C:2](C1C=C1)=[CH2:1])=[O:4] (addition): broken O4–H5; formed C1–H5, C2–O3; energy change -1.24 eV; activation energy 1.36 eV

C1=CC1[C:2]#[CH:1].FCCC(=[O:3])[OH:4] → FCCC([O:3]/[CH:1]=[CH:2]/C1C=C1)=[O:4] (addition): broken O4–H5; formed C1–O3, C2–H5; energy change -1.19 eV; activation energy 1.52 eV

C#C[CH:1]1C=[CH:2]1.O[C:4](CCF)=[O:3] → C#C[C:1]1=C[C@@H:2]1[O:3][C@H:4](O)CCF (addition): broken C1–H5; formed C2–O3, H5–C4; energy change +0.25 eV; activation energy 2.19 eV